Calculated start, saddle point and product (electronic energies, gas phase; machine-learned potential, ±0.03 eV)

C/C=C1\CC(OC)C2(CC2)S1 → C/C=C1\C=CC2(CC2)S1.CO (loss of methanol)

Reactant (Å):
C -0.348 0.466 -3.544
C -0.880 1.109 -2.302
C -0.748 0.621 -1.065
C -0.038 -0.646 -0.652
C 0.406 -0.463 0.798
O 1.538 0.374 0.913
C 2.740 -0.273 0.563
C -0.754 0.213 1.480
C -1.659 -0.594 2.371
C -0.746 0.459 2.950
S -1.431 1.430 0.353
H -1.164 0.113 -4.177
H 0.291 -0.387 -3.324
H 0.229 1.178 -4.135
H -1.431 2.032 -2.432
H -0.735 -1.487 -0.698
H 0.800 -0.872 -1.309
H 0.616 -1.428 1.275
H 2.899 -1.163 1.181
H 3.544 0.435 0.743
H 2.761 -0.569 -0.489
H -1.407 -1.632 2.535
H -2.715 -0.373 2.325
H -1.195 1.374 3.306
H 0.133 0.141 3.489

Transition state (Å), 2.79 eV above it:
C -0.565 0.518 -3.693
C -1.192 1.067 -2.448
C -0.850 0.681 -1.211
C 0.110 -0.358 -0.811
C 0.126 -0.586 0.610
O 1.754 0.109 0.842
C 2.748 -0.898 0.970
C -0.810 0.286 1.353
C -1.665 -0.346 2.432
C -0.590 0.636 2.790
S -1.474 1.514 0.226
H -1.257 -0.106 -4.262
H 0.317 -0.079 -3.463
H -0.250 1.328 -4.352
H -1.936 1.845 -2.562
H 0.274 -1.196 -1.474
H 1.369 0.186 -0.308
H 0.323 -1.566 1.031
H 2.675 -1.365 1.951
H 3.730 -0.443 0.867
H 2.627 -1.663 0.195
H -1.497 -1.391 2.651
H -2.694 -0.020 2.485
H -0.892 1.629 3.092
H 0.321 0.276 3.243

Product (Å), at +0.22 eV:
C 0.037 -0.304 -3.490
C -0.581 0.413 -2.332
C -0.652 -0.061 -1.078
C -0.159 -1.330 -0.554
C -0.361 -1.519 0.755
O 1.739 1.598 1.236
C 2.523 1.516 0.061
C -1.048 -0.427 1.463
C -2.010 -0.698 2.591
C -0.682 -0.054 2.875
S -1.402 0.853 0.247
H -0.687 -0.424 -4.297
H 0.402 -1.291 -3.218
H 0.875 0.265 -3.896
H -1.004 1.390 -2.535
H 0.329 -2.050 -1.193
H 0.815 1.545 0.971
H -0.051 -2.403 1.297
H 3.563 1.607 0.361
H 2.292 2.323 -0.638
H 2.387 0.561 -0.451
H -2.154 -1.731 2.873
H -2.892 -0.079 2.640
H -0.668 0.998 3.117
H 0.092 -0.641 3.347

Bond lengths, start to saddle to product (Å; atoms in order): C4–H17 1.09, 1.46, 3.40; C5–O6 1.41, 1.79, 3.79; O6–H17 2.65, 1.22, 0.96


C[C@@]1(/C=C/O)CCO[C@@H]1S → CC(C=S)(/C=C/O)CCO

Reactant (Å):
C 1.570 1.149 0.235
C 0.432 0.128 0.110
C 0.068 -0.382 1.469
C -1.132 -0.282 2.034
O -1.357 -0.756 3.296
C -0.718 0.713 -0.720
C -0.238 0.537 -2.164
O 0.844 -0.406 -2.128
C 0.905 -0.979 -0.852
S -0.174 -2.457 -0.687
H 1.922 1.466 -0.745
H 2.410 0.713 0.776
H 1.227 2.022 0.789
H 0.860 -0.849 2.044
H -1.979 0.176 1.540
H -2.284 -0.652 3.509
H -0.911 1.754 -0.469
H -1.628 0.138 -0.566
H -1.026 0.156 -2.812
H 0.154 1.459 -2.593
H 1.935 -1.285 -0.679
H 0.328 -3.047 -1.778

Transition state (Å), 1.63 eV above it:
C -0.157 1.715 -0.614
C 0.139 0.277 -0.165
C 1.316 0.287 0.761
C 1.295 -0.127 2.024
O 2.409 -0.039 2.810
C -1.122 -0.386 0.396
C -1.967 -0.653 -0.836
O -1.018 -0.922 -1.918
C 0.418 -0.578 -1.410
S 1.004 -2.251 -1.246
H 0.742 2.168 -1.029
H -0.476 2.316 0.237
H -0.932 1.753 -1.381
H 2.245 0.681 0.368
H 0.414 -0.543 2.493
H 2.242 -0.483 3.641
H -0.859 -1.330 0.871
H -1.642 0.252 1.109
H -2.613 -1.521 -0.755
H -2.551 0.209 -1.147
H 0.868 -0.011 -2.221
H -0.610 -1.994 -1.845

Product (Å), at +0.58 eV:
C 0.016 1.584 -0.812
C 0.312 0.197 -0.233
C 1.315 0.340 0.884
C 1.203 -0.171 2.106
O 2.194 0.008 3.031
C -0.982 -0.482 0.251
C -2.115 -0.460 -0.761
O -1.734 -0.917 -2.050
C 0.947 -0.660 -1.328
S 1.515 -2.162 -1.141
H 0.947 2.096 -1.055
H -0.521 2.192 -0.083
H -0.579 1.511 -1.721
H 2.223 0.886 0.648
H 0.350 -0.750 2.432
H 1.939 -0.418 3.850
H -0.748 -1.514 0.526
H -1.332 0.029 1.151
H -2.954 -1.047 -0.376
H -2.473 0.555 -0.913
H 1.019 -0.183 -2.303
H -1.396 -1.812 -1.968

Changing bonds at start, saddle and product (Å; atoms numbered as listed): O8–C9 1.40, 1.56, 2.79; S10–H22 1.34, 1.74, 3.05; O8–H22 2.71, 1.15, 0.96